Retro-[4+2] cycloaddition, calculated reaction energy and barrier (gas phase, electronic energies; products apart; closed-shell steps only; ±3 kJ/mol)

reaction energy, barrier in kJ/mol
- CCN1OCNC=C1CO → C=O.CC/N=C(/C=N)CO: -45, 67
- CNC1=C(N)OC=C(C)O1 → C#CC.CNC(=O)C(N)=O: -74, 232
- CC1=C=C(O)SCO1 → C=S.CC(=O)C#CO: 94, 141
- CC1=C=C(CS)CNS1 → C=N.CC(=S)C#CCS: 64, 140
- NC1=NC(N)(O)OC(=O)O1 → NC(=O)/N=C(\N)O.O=C=O: -129, 25
- NCC1(N)C=NOCC1 → C=C.NC/C(N)=C/N=O: 149, 237